Calculated reactions, lowest barriers found (gas phase, no zero-point energy)

From Cl[C@@H]1[C@@H]2CCP1C2

| product | barrier (eV) | reaction energy (eV) |
|---|---|---|
| ClP1CC[C@@H]2C[C@@H]21 | 2.21 ± 0.02 | -0.52 ± 0.02 |
| C=CCC/P=C/Cl | 2.89 ± 0.09 | 1.25 ± 0.02 |
| C=PCC/C=C\Cl | 2.96 ± 0.09 | 1.15 ± 0.02 |
| ClCP1C=CCC1 | 3.36 ± 0.09 | 0.11 ± 0.02 |